Lowest calculated barriers found (gas phase, electronic energies; relative to separate molecules; ±4 kJ/mol)

reactant: C=C/C=C/OC.NCc1ccccn1
product: CO/C=C/[C@H]1C[C@@H]2C=C[C@H]1N=C2CN
reaction energy: -15 kJ/mol
barrier: 132 kJ/mol

reactant: C=C/C=C/OC.NCc1ccccn1
product: CO[C@H]1C=CC[C@@H]2C=C(CN)N=C[C@@H]21
reaction energy: -26 kJ/mol
barrier: 154 kJ/mol

reactant: C=C/C=C/OC.NCc1ccccn1
product: COC/C=C\Cc1ccc(CN)nc1
reaction energy: -66 kJ/mol
barrier: 213 kJ/mol